Calculated reactions and barriers (electronic energies, gas phase; reactants and products apart; closed-shell steps only)

NC1[CH:1]=CC=CC=[CH:2]1 → N[C@@H]1[C@@H:1]2C=CC=C[C@H:2]12 (ring closure (ring of 3)): formed C1–C2; activation energy 10 ± 1 kcal/mol, ΔE 5 ± 1 kcal/mol

C1=CC=[CH:2]C([NH2:3])[CH:1]=C1 → C1=C[C@@H:1]2[C@H]([CH2:2]C=C1)[NH:3]2 (rearrangement): broken N3–H4; formed C1–N3, C2–H4; activation energy 67 ± 1 kcal/mol, ΔE 16 ± 1 kcal/mol

NC1C=C[CH:2]=CC=[CH:1]1 → N[C@H]1C=C[C@@H:2]2C=C[C@@H:1]12 (ring closure (ring of 4)): formed C1–C2; activation energy 91 ± 1 kcal/mol, ΔE 61 ± 1 kcal/mol

* * *

C=C1CC=C[N:1]([OH:2])/C1=C\[SH:3] → C=C1CC=C[N:1]=C1C=[S:3].[OH2:2] (loss of water): broken N1–O2, S3–H4; formed O2–H4; activation energy 25 ± 1 kcal/mol, ΔE -27 ± 1 kcal/mol

* * *

F/C=[C:2]1/C(F)[O:3]1.OC1CC[O:1]1 → O[C@H]1CC[O+:1]1/[C:2](=C\F)[C@H](F)[O-:3] (two become one): broken C2–O3; formed O1–C2; activation energy 43 ± 1 kcal/mol, ΔE 15 ± 1 kcal/mol

* * *

CC(C)=C(F)[N:3](C)[CH2:2][CH2:1]C → CC(C)=C(F)[NH:3]C.C[CH:1]=[CH2:2] (loss of propene): broken C1–H4, C2–N3; formed N3–H4; activation energy 81 ± 1 kcal/mol, ΔE 20 ± 1 kcal/mol

CC(C)=C(F)[N:2](CC[CH3:1])[CH3:3] → CC(C)=C(F)[NH:2]CC[CH2:1][CH3:3] (rearrangement): broken C1–H4, N2–C3; formed C1–C3, N2–H4; activation energy 117 ± 1 kcal/mol, ΔE -5 ± 1 kcal/mol

* * *

C[N:3](C(F)=[C:4]=O)[CH2:2][CH3:1] → C/[N:3]=C(/F)[CH:4]=O.[CH2:1]=[CH2:2] (loss of ethylene): broken C1–H5, C2–N3; formed C4–H5; activation energy 46 ± 1 kcal/mol, ΔE 1 ± 1 kcal/mol

CN(C(F)=[C:3]=O)[CH2:2][CH3:1] → C[N+](/C(F)=[C:3](/[O-])[CH3:1])=[CH2:2] ([1,4] shift of a group): broken C1–C2; formed C1–C3; activation energy 57 ± 1 kcal/mol, ΔE 6 ± 1 kcal/mol

* * *

CC(O)/C(C=[CH2:1])=C/[O:2][CH3:3] → CC(O)/C(C=[O:2])=C/[CH2:1][CH3:3] ([1,5] shift of a group): broken O2–C3; formed C1–C3; activation energy 59 ± 1 kcal/mol, ΔE -20 ± 1 kcal/mol

C=C/[C:1](=C\[O:2][CH3:3])C(C)O → C=C[C@@:1](C=[O:2])([C@H](C)O)[CH3:3] ([1,3] shift of a group): broken O2–C3; formed C1–C3; activation energy 62 ± 2 kcal/mol, ΔE -15 ± 1 kcal/mol